Loss of ethanol, calculated (electronic energies, gas phase; products apart; closed-shell steps only)

(barrier, reaction energy; kcal/mol)
CCON1CC(C)C(Cl)=NS1 → CC1=C(Cl)N=S=NC1.CCO: 42.3 ± 0.8, -2.1 ± 0.8
CCON1CC(C)C(Cl)=NS1 → CC1C=NSN=C1Cl.CCO: 42.6 ± 2.1, -20.6 ± 0.8
CCOC(O)(Cl)CC → CCC(=O)Cl.CCO: 42.7 ± 0.6, 7.0 ± 0.6
CCON1CC[SiH2]C1C → CC1=NCC[SiH2]1.CCO: 56.4 ± 0.6, -20.5 ± 0.7
CCON1CC[SiH2]C1C → CC1N=CC[SiH2]1.CCO: 57.0 ± 0.7, -18.6 ± 0.6
CCOC(C)([SiH3])CC → C=C([SiH3])CC.CCO: 61.7 ± 0.6, 12.9 ± 0.6
CCOC(O)(Cl)CC → C/C=C(/O)Cl.CCO: 78.5 ± 0.6, 26.7 ± 0.6
C=CC(CO)OCC → C=C=CCO.CCO: 84.0 ± 0.3, 30.2 ± 0.3
CCON1CC(C)C(Cl)=NS1 → CC1C(Cl)=NS2=NC12.CCO: 85.7 ± 0.8, 17.5 ± 0.8